Loss of isocyanic acid: 4 computed examples (electronic energies, gas phase; products apart; closed-shell steps only; ±3 kJ/mol)

(barrier, reaction energy; kJ/mol)
CCCC(=N)C(Br)C(N)=O | CCCC(=N)CBr.N=C=O | 355 | 64
CP(C)(=O)CC(N)=O | C=P(C)(C)O.N=C=O | 230 | 232
C[C@]1(F)CNC[C@@H]1C(N)=O | CC1(F)CCNC1.N=C=O | 380 | 79
C=C/C=C(/OCF)C(N)=O | C=C/C=C/OCF.N=C=O | 326 | 66